Computed reactions, easiest found (gas phase, electronic energies; products apart; closed-shell steps only)

reactant: O=C1OC(O)CNS1
product: O=CCNSC(=O)O
reaction energy: 0.1 ± 0.6 kcal/mol
barrier: 38.9 ± 0.6 kcal/mol

reactant: O=C1OC(O)CNS1
product: O=C(O)SN/C=C/O
reaction energy: 8.8 ± 0.6 kcal/mol
barrier: 60.6 ± 0.6 kcal/mol

reactant: O=C1OC(O)CNS1
product: CNSC(=O)OC=O
reaction energy: 3.6 ± 0.6 kcal/mol
barrier: 92.8 ± 0.6 kcal/mol

reactant: C/N=C1\CSC1(C)CF
product: C/N=C1\CSCC1(C)F
reaction energy: -14.0 ± 0.6 kcal/mol
barrier: 55.6 ± 0.6 kcal/mol

reactant: C/N=C1\CSC1(C)CF
product: C=NC(=C)C(C)(S)CF
reaction energy: 7.9 ± 0.6 kcal/mol
barrier: 60.8 ± 2.1 kcal/mol

reactant: C/N=C1\CSC1(C)CF
product: CN/C(C=S)=C(/C)CF
reaction energy: 5.3 ± 0.7 kcal/mol
barrier: 77.5 ± 2.1 kcal/mol

reactant: C/N=C1\CSC1(C)CF
product: C/N=C1\CSC(C)(F)C1
reaction energy: -17.2 ± 0.6 kcal/mol
barrier: 81.1 ± 0.6 kcal/mol

reactant: C[C@H]1OC=C[C@H](S)O1
product: CC=O.O=C/C=C/S
reaction energy: 15.7 ± 0.6 kcal/mol
barrier: 36.9 ± 0.6 kcal/mol

reactant: C[C@H]1OC=C[C@H](S)O1
product: CC(O)O/C=C\C=S
reaction energy: 7.7 ± 0.6 kcal/mol
barrier: 43.6 ± 0.6 kcal/mol

reactant: C[C@H]1OC=C[C@H](S)O1
product: C=COC(S)CC=O
reaction energy: 14.8 ± 0.6 kcal/mol
barrier: 62.6 ± 0.6 kcal/mol

reactant: C[C@H]1OC=C[C@H](S)O1
product: CC(S)O/C=C\C=O
reaction energy: 8.8 ± 0.6 kcal/mol
barrier: 68.2 ± 0.6 kcal/mol

reactant: NOC1=C(C2CN2)CCCS1
product: C=CC[C@H](C(=S)ON)[C@H]1CN1
reaction energy: 6.8 ± 0.8 kcal/mol
barrier: 73.7 ± 0.8 kcal/mol

reactant: F[C@]1(ON=S)C2=C[C@H]1NO2
product: O=C1[C@H]2N[C@H]2[C@@]1(F)ON=S
reaction energy: -123.9 ± 2.1 kcal/mol
barrier: 1.2 ± 2.1 kcal/mol

reactant: C/C=N/C1=C2COCCC21N
product: C/C=N\[C]C1=C(N)CCOC1
reaction energy: -20.4 ± 0.8 kcal/mol
barrier: 17.7 ± 0.8 kcal/mol

reactant: C/C=N/C1=C2COCCC21N
product: C=C1[C@H](/N=C/C)[C@@]1(N)CC=O
reaction energy: -17.5 ± 0.8 kcal/mol
barrier: 48.4 ± 0.8 kcal/mol

reactant: C/C=N/C1=C2COCCC21N
product: C/C=N/C1=CCOCCC1=N
reaction energy: -41.9 ± 0.8 kcal/mol
barrier: 70.4 ± 0.8 kcal/mol

reactant: C/C=N/C1=C2COCCC21N
product: C/C=N/C1=C(N)[C@H]2COC[C@@H]12
reaction energy: -35.7 ± 0.8 kcal/mol
barrier: 78.3 ± 0.8 kcal/mol

reactant: CC[C@H](C)[C@@H](O)S
product: CCC(C)C=S.O
reaction energy: 12.1 ± 0.5 kcal/mol
barrier: 40.9 ± 0.5 kcal/mol

reactant: CC[C@H](C)[C@@H](O)S
product: CCC(C)C=O.S
reaction energy: 11.3 ± 0.5 kcal/mol
barrier: 46.3 ± 0.5 kcal/mol

reactant: CC[C@H](C)[C@@H](O)S
product: CCCC.OC=S
reaction energy: 10.9 ± 0.5 kcal/mol
barrier: 73.2 ± 0.5 kcal/mol

reactant: CC1(S)CC[SiH2]O1
product: CC(=S)CC[SiH2]O
reaction energy: 4.2 ± 0.5 kcal/mol
barrier: 39.3 ± 0.5 kcal/mol

reactant: CC1(S)CC[SiH2]O1
product: C=C1CC[SiH2]O1.S
reaction energy: 21.7 ± 0.5 kcal/mol
barrier: 51.3 ± 0.6 kcal/mol

reactant: CC1(S)CC[SiH2]O1
product: C=C(S)CC[SiH2]O
reaction energy: 8.8 ± 0.5 kcal/mol
barrier: 60.9 ± 0.5 kcal/mol

reactant: CC1(S)CC[SiH2]O1
product: CC[SiH2]OC(C)=S
reaction energy: 1.8 ± 0.5 kcal/mol
barrier: 74.0 ± 0.5 kcal/mol

reactant: CC1(S)CC[SiH2]O1
product: C[C@H]1O[SiH2]C[C@H]1S
reaction energy: 3.5 ± 0.5 kcal/mol
barrier: 76.7 ± 0.5 kcal/mol

reactant: CC1(S)CC[SiH2]O1
product: C.S=C1CC[SiH2]O1
reaction energy: 11.6 ± 0.5 kcal/mol
barrier: 88.8 ± 2.1 kcal/mol

reactant: CC(=O)C(C)N(C)CC=O
product: CC1=C(C)N(C)CC(O)O1
reaction energy: -5.1 ± 0.7 kcal/mol
barrier: 40.0 ± 0.7 kcal/mol

reactant: CC(=O)C(C)N(C)CC=O
product: C=CO.C=NC(C)C(C)=O
reaction energy: 19.8 ± 0.7 kcal/mol
barrier: 63.5 ± 0.7 kcal/mol

reactant: CC(=O)C(C)N(C)CC=O
product: C/C=C(/C)O.C=NCC=O
reaction energy: 24.2 ± 0.7 kcal/mol
barrier: 64.4 ± 0.7 kcal/mol

reactant: CC(=O)C(C)N(C)CC=O
product: CC(=O)C(C)N(C)/C=C/O
reaction energy: 6.5 ± 0.7 kcal/mol
barrier: 68.5 ± 0.7 kcal/mol

reactant: CC(=O)C(C)N(C)CC=O
product: C=CC(C)=O.CNCC=O
reaction energy: 18.5 ± 0.7 kcal/mol
barrier: 68.9 ± 0.7 kcal/mol

reactant: CC(=O)C(C)N(C)CC=O
product: C=C(O)C(C)N(C)CC=O
reaction energy: 10.4 ± 0.7 kcal/mol
barrier: 72.7 ± 0.7 kcal/mol

reactant: CC(=O)C(C)N(C)CC=O
product: C=C=O.CCN(C)CC=O
reaction energy: 27.7 ± 0.7 kcal/mol
barrier: 90.6 ± 0.7 kcal/mol

reactant: CC1(F)CC[SiH2]C1
product: C=C(C)CC[SiH2]F
reaction energy: -23.1 ± 0.5 kcal/mol
barrier: 37.0 ± 0.5 kcal/mol

reactant: CC1(F)CC[SiH2]C1
product: CC1=C[SiH2]CC1.F
reaction energy: 14.4 ± 0.5 kcal/mol
barrier: 52.8 ± 0.5 kcal/mol

reactant: CC1(F)CC[SiH2]C1
product: CC1=CC[SiH2]C1.F
reaction energy: 14.5 ± 0.5 kcal/mol
barrier: 59.5 ± 0.5 kcal/mol

reactant: CC1(F)CC[SiH2]C1
product: C=C1CC[SiH2]C1.F
reaction energy: 19.1 ± 0.5 kcal/mol
barrier: 59.7 ± 0.5 kcal/mol

reactant: CC1(C)CC(=O)S1
product: C=C(C)C.O=C=S
reaction energy: 2.2 ± 0.5 kcal/mol
barrier: 43.8 ± 0.5 kcal/mol

reactant: CC1(C)CC(=O)S1
product: C=C=O.CC(C)=S
reaction energy: 37.4 ± 0.5 kcal/mol
barrier: 56.7 ± 0.5 kcal/mol

reactant: CC1(C)CC(=O)S1
product: CC(C)(S)C=C=O
reaction energy: 19.9 ± 0.5 kcal/mol
barrier: 65.8 ± 0.5 kcal/mol

reactant: C/C=N\C(=S)N=C=S
product: C=C/N=C(\S)N=C=S
reaction energy: 4.6 ± 0.6 kcal/mol
barrier: 28.3 ± 0.6 kcal/mol